Computed reactions, easiest found (gas phase, no zero-point energy; reactants and products apart; closed-shell steps only)

C/C=C1/CC=C(CCl)C1

| product | barrier (kcal/mol) | reaction energy (kcal/mol) | kind |
|---|---|---|---|
| C[C@@H]1[C@H]2C=C(CCl)C[C@@H]12 | 69 ± 2 | 6 ± 1 |  |
| CCC1=CC=C(CCl)C1 | 105 ± 2 | -4 ± 1 | [1,3] hydrogen shift |

* * *

C=C(N)C=C=N.C=C=CC(N)O

| product | barrier (kcal/mol) | reaction energy (kcal/mol) | kind |
|---|---|---|---|
| C=C1C(=N)C=C(N)C[C@@H]1[C@H](N)O | 22 ± 1 | -71 ± 1 | [4+2] cycloaddition |
| C=C1CC(N)=CC(=N)[C@@H]1[C@@H](N)O | 25 ± 1 | -76 ± 1 | [4+2] cycloaddition |
| N=C1C=C(N)CC/C1=C/C(N)O | 30 ± 1 | -76 ± 1 | [4+2] cycloaddition |
| C=C(N)CC#N.CC#CC(N)O | 46 ± 1 | -24 ± 1 |  |